Computed reactions, easiest found (gas phase, no zero-point energy; reactants and products apart; closed-shell steps only)

CC(O)OS(C)(=O)=O
1. CC=O.CS(=O)(=O)O; barrier 0.67 ± 0.02 eV   ΔE 0.63 ± 0.02 eV
2. C=CO.CS(=O)(=O)O; barrier 1.56 ± 0.02 eV   ΔE 1.03 ± 0.02 eV
3. C=S(=O)(O)OC(C)O; barrier 2.99 ± 0.02 eV   ΔE 2.10 ± 0.02 eV

* * *

CSC=C=CN.O=c1cc(O)so1
1. CS/C=C(\C=N)C1(O)C=C(O)SO1; barrier 1.02 ± 0.04 eV   ΔE -0.58 ± 0.04 eV

* * *

C/C(C#N)=N/O.CPCC1CO1
1. C[C@H](C#N)N(O)P(C)C[C@@H]1CO1; barrier 3.59 ± 0.10 eV   ΔE -0.66 ± 0.04 eV